Computed activation energies (gas phase, electronic energies; relative to separate molecules; closed-shell steps only; machine-learned potential)

reactant: S=C1CCC=C/[C:3]1=[CH:2]\[CH3:1]
product: S=C1CCC=C[C:3]12[CH2:1][CH2:2]2
bonds: broken C1–H4; formed C1–C3, C2–H4
barrier: 61 ± 2 kcal/mol

reactant: C/[CH:1]=C1\C=C[CH2:2]CC1=S
product: C[CH2:1]C1=CC=[CH:2]CC1=S
bonds: broken C2–H3; formed C1–H3
barrier: 72 ± 1 kcal/mol

reactant: S=C1CC[CH:2]=C/C1=C\[CH3:1]
product: S=C1CC[CH2:2]C=C1C=[CH2:1]
bonds: broken C1–H3; formed C2–H3
barrier: 74 ± 1 kcal/mol

reactant: C/[CH:1]=C1\C=[CH:2]CCC1=S
product: C[C@@H:1]1C2=C[C@H:2]1CCC2=S
bonds: formed C1–C2
barrier: 82 ± 1 kcal/mol

reactant: CCO[C@H:1]([NH:2]O)[O:3][C@@H](C)O
product: CC(O)[OH:3].CCO/[CH:1]=[N:2]\O
bonds: broken C1–O3, N2–H4; formed O3–H4
barrier: 50 ± 1 kcal/mol

reactant: CC[O:1][C@@H:2](O[C@@H](C)O)[NH:3]O
product: CC(O)O/[CH:2]=[N:3]\O.CC[OH:1]
bonds: broken O1–C2, N3–H4; formed O1–H4
barrier: 56 ± 1 kcal/mol

reactant: CCOC1=C[CH2:1][CH:2]=C1Cl
product: CCOC1=C(Cl)[CH2:2][CH:1]=C1
bonds: broken C1–H3; formed C2–H3
barrier: 33 ± 1 kcal/mol

reactant: CCOC1=[CH:1][CH2:2]C=C1Cl
product: CCOC1=C(Cl)C=[CH:2][CH2:1]1
bonds: broken C2–H3; formed C1–H3
barrier: 35 ± 1 kcal/mol

reactant: ClC1=CC[CH:4]=C1[O:3][CH2:2][CH3:1]
product: ClC1=CC[CH2:4]C1=[O:3].[CH2:1]=[CH2:2]
bonds: broken C1–H5, C2–O3; formed C4–H5
barrier: 47 ± 1 kcal/mol

reactant: C[CH2:1]OC1=[CH:2]CC=C1Cl
product: C/[CH:1]=[O+]/[C-]1C(Cl)=CC[CH2:2]1
bonds: broken C1–H3; formed C2–H3
barrier: 81 ± 2 kcal/mol

reactant: ClC1=[CH:3]C[CH:2]=C1OC[CH3:1]
product: ClC1=C2OC[CH2:1][CH:2]2C[CH2:3]1
bonds: broken C1–H4; formed C1–C2, C3–H4
barrier: 85 ± 1 kcal/mol

reactant: C[C@]1(C(=O)Br)CO[C@H:1]2[O:2][C@@H:3]12
product: CC1(C(=O)Br)CO[CH2:1][C:3]1=[O:2]
bonds: broken C1–O2, C3–H4; formed C1–H4
barrier: 46 ± 1 kcal/mol

reactant: C[C@:1]1(C(=O)Br)[CH2:2][O:3][C@H:4]2[O:5][C@@H:6]12
product: C[C:1](C(=O)Br)=[CH2:2].[O:3]=[CH:4][CH:6]=[O:5]
bonds: broken C1–C6, C2–O3, C4–O5
barrier: 47 ± 1 kcal/mol

reactant: C[C@:1]1(C(=O)Br)CO[C@H:2]2[O:3][C@@H:4]12
product: C[C@:1]1(C(=O)Br)CO[C@H:2]1[CH:4]=[O:3]
bonds: broken C1–C4, C2–O3; formed C1–C2
barrier: 58 ± 1 kcal/mol

reactant: C[C@]1(C(=O)Br)CO[C@H:1]2[O:2][C@@H:3]12
product: CC1(C(=O)Br)CO[C:1](=[O:2])[CH2:3]1
bonds: broken C1–H4, O2–C3; formed C3–H4
barrier: 67 ± 2 kcal/mol

reactant: C1=C([OH:5])[N:4]1[NH2:3].CCS[O:1][Cl:2]
product: C1=[N:4]C1=[O:5].CC[S+]=[O:1].[Cl-:2].[NH3:3]
bonds: broken O1–Cl2, N3–N4, O5–H6; formed N3–H6
barrier: 16 ± 1 kcal/mol

reactant: C=C=C(C)C1=C(C)[C:1](C)(P)[O:2]1
product: C=C=C(C)C(/C(C)=[C:1](/C)P)=[O:2]
bonds: broken C1–O2
barrier: 26 ± 1 kcal/mol

reactant: C=C=C(C)C1=C(C)[C:1](C)(P)[O:2]1
product: C=C=C(C)C(/C(C)=[C:1](\C)P)=[O:2]
bonds: broken C1–O2
barrier: 30 ± 1 kcal/mol

reactant: C=C=C(C)[C:1]1=[C:2](C)[C:3](C)(P)[O:4]1
product: C=C=C(C)[C:1]#[C:2]C.C[C:3](P)=[O:4]
bonds: broken C1–O4, C2–C3
barrier: 74 ± 1 kcal/mol